Computed reactions and their energies (gas phase, electronic energies; relative to separate molecules; products apart, ions in contact; closed-shell steps only; from a machine-learned potential)

From CC(N)C#CS/C=C\O

| product | reaction energy (kJ/mol) | kind |
|---|---|---|
| CC(N)C=C=[S+]/C=C\[O-] | +72 ± 3 | [1,6] hydrogen shift |
| C#CC(C)N.O=CC=S | +84 ± 3 |  |
| CC(N)=C=[C-]/[S+]=C\CO | +148 ± 3 | [1,6] hydrogen shift |

From CC[C@@](C)(F)[C@@H](CS)[C@H](C)F

| product | reaction energy (kJ/mol) | kind |
|---|---|---|
| C/C=C(\C)[C@@H](CS)[C@H](C)F.F | +57 ± 3 | loss of hydrogen fluoride |
| C/C=C(/C)[C@@H](CS)[C@H](C)F.F | +69 ± 3 | loss of hydrogen fluoride |
| C/C=C(\CS)C(C)(F)CC.F | +50 ± 3 | loss of hydrogen fluoride |
| C=C([C@H](C)F)[C@](C)(F)CC.S | +85 ± 3 | loss of hydrogen sulfide |
| C=S.CC[C@@](C)(F)C[C@H](C)F | +101 ± 3 |  |
| C.CCC(C)(F)/C(=C\F)CS | +96 ± 3 | loss of methane |

From C=C(NC)C(N)(Cl)OC

| product | reaction energy (kJ/mol) | kind |
|---|---|---|
| C=C(NC)C(=N)OC.Cl | +14 ± 3 | loss of hydrogen chloride |
| C=O.CN/C(C)=C(\N)Cl | +62 ± 3 | loss of formaldehyde |
| C=C(C(N)=O)[NH+](C)C.[Cl-] | -22 ± 3 | loss of chloride |
| C=C(NC)C(=N)Cl.CO | +45 ± 3 | loss of methanol |
| C=C(NC)C(=O)NC.Cl | -65 ± 3 | loss of hydrogen chloride |
| CCC(Cl)(NC)C(N)=O | -147 ± 3 |  |
| C/N=C(/C)C(N)(Cl)OC | -2 ± 3 | [1,3] hydrogen shift |

From C#CCCCl.CC1CN2SC=C12

| product | reaction energy (kJ/mol) | kind |
|---|---|---|
| C[C@@H]1CN2S[C@H](C=C=CCCl)[C@@H]12 | -159 ± 4 | addition |

From N[C@@H](P)[C@@]1(S)C=CN1

| product | reaction energy (kJ/mol) | kind |
|---|---|---|
| N=C/C=C(/S)C(N)P | -83 ± 2 | ring opening |
| N/C=C\C(=S)C(N)P | -139 ± 2 |  |
| N[C@@H](P)[C@@]1([S-])CC=[NH+]1 | +46 ± 2 | [1,3] hydrogen shift |
| N[C@H]1P[C@@H]2C[C@@]1(S)N2 | -88 ± 2 |  |
| NC=P.SC1=CCN1 | +65 ± 2 |  |

From C=C/C=C/S.O=C1CC=C=N1

| product | reaction energy (kJ/mol) | kind |
|---|---|---|
| C=C/C=C/[S-].OC1=[N+]=C=CC1 | -15 ± 9 | hydrogen transfer between molecules |

From CC(F)(P)NCCN

| product | reaction energy (kJ/mol) | kind |
|---|---|---|
| C/C(P)=N\CCN.F | +48 ± 3 | loss of hydrogen fluoride |
| CC(=P)NCCN.F | +19 ± 2 | loss of hydrogen fluoride |
| C/C(P)=N/CCN.F | +39 ± 2 | loss of hydrogen fluoride |
| C/C(F)=N\CCN.P | +60 ± 2 |  |
| C.NCC/N=C(/F)P | +60 ± 2 | loss of methane |
| C.NCC/N=C(\F)P | +57 ± 2 | loss of methane |
| C=N.CNC(C)(F)P | +97 ± 2 |  |

From C[C@@]12N=C[C@@](NO)(N=N1)N2

| product | reaction energy (kJ/mol) | kind |
|---|---|---|
| Cc1ncc(NO)[nH]1.N#N | -300 ± 3 | retro-[4+2] cycloaddition |
| C#N.Cc1nnc(NO)[nH]1 | -99 ± 3 | retro-[4+2] cycloaddition |

From C=C(CCC)C(=C)N(C)CC

| product | reaction energy (kJ/mol) | kind |
|---|---|---|
| C=C.C=C(CCC)/C(C)=N/C | +66 ± 3 | loss of ethylene |
| C=C(CCC)C1CCCN1C | -55 ± 3 |  |

From C=C1OP1C.CC1(Cl)C=C1N

| product | reaction energy (kJ/mol) | kind |
|---|---|---|
| C=COP(C)[C@@H]1C(=N)[C@]1(C)Cl | -168 ± 3 |  |

From C[C@@H]1C[SiH2][C@@H]1C=S

| product | reaction energy (kJ/mol) | kind |
|---|---|---|
| CC1C=CS[SiH2]C1 | -141 ± 2 | [1,3] shift of a group |
| C=CC[SiH2]/C=C\S | +6 ± 2 |  |
| C/C=C/[SiH2]/C=C\S | -5 ± 2 |  |
| CC1C[SiH2]/C1=C\S | +6 ± 2 | [1,3] hydrogen shift |
| C[C@@H]1C[Si@@H]2SC[C@H]12 | -95 ± 2 |  |

From NO[C@@H](O[C@H](N)Cl)SCCl

| product | reaction energy (kJ/mol) | kind |
|---|---|---|
| Cl.N=COC(ON)SCCl | +44 ± 3 | loss of hydrogen chloride |
| N=CCl.NOC(O)SCCl | +51 ± 3 |  |
| NC(Cl)OC=O.NSCCl | -140 ± 3 |  |